Calculated reaction energies (electronic energies, gas phase; reactants and products apart; closed-shell steps only; machine-learned potential, ±0.6 kcal/mol)

reaction, reaction energy (kcal/mol)
C/C=C(/O)CNOC >> C/C=C(/O)C=N.CO  -20.7
C/C(=C\CO)C(C)(C)F >> C=C(C)/C(C)=C/CO.F  13.5
C/C(=C\CO)C(C)(C)F >> C=CC(=C)C(C)(C)F.O  10.7
C/C(=C\CO)C(C)(C)F >> CC(C)=C(C)/C=C/O.F  9.4
C/C(=C\CO)C(C)(C)F >> C=CC(C)(O)C(C)(C)F  -4.0
C/C(=C\CO)C(C)(C)F >> C[C@H]([C@H]1CO1)C(C)(C)F  9.8
CSCON=S.N=CC1(Cl)CO1 >> CSCONS/N=C/C1(Cl)CO1  -15.9
CSCON=S.N=CC1(Cl)CO1 >> CSCO/N=[S+]/OC/C(Cl)=C/[NH-]  18.7
C#CP1CCC1.N/C=C/ON >> N=CC(/C=C/P1CCC1)ON  -37.2